[1,3] shift of a group: 15 computed examples (gas phase, no zero-point energy; closed-shell steps only)

(barrier; kJ/mol)
NC1=CCSN1>>N=C(N)C1CS1  192 ± 9
CC(=C=O)OC=S>>CC(=O)C(=O)C=S  182 ± 9
NOCC(=O)SSCF>>NOCC(=S)OSCF  212 ± 3
CC#CCC(=S)Br>>C=C=C(C)C(=S)Br  248 ± 2
CC/C=C(\NP)OCCl>>CCC(P)C(=N)OCCl  274 ± 3
O=NC(=S)NSS>>N=C(N=O)SSS  188 ± 9
O=c1occ(CF)o1>>C=C1OC(=O)OC1F  260 ± 2
C=C(C)C(N)(Cl)CC>>CC/C(Cl)=C(\C)CN  329 ± 9
CC[BH-]1C=C(C=O)C=[O+]1>>CCBOC1C=C1C=O  251 ± 3
C=NC(C)(F)C(Cl)=C=O>>C=N/C(C)=C(/Cl)C(=O)F  132 ± 3
C=C=C(ON)SN>>C=C(N)C(=S)ON  225 ± 2
CO/C(C)=C(/F)Br>>CC(=O)C(C)(F)Br  291 ± 2
C1=NCC=NCN=1>>C=NC1=NCN=C1  259 ± 2
CNC(C)C#CCS>>CNC=C=C(C)CS  318 ± 9
N#C[C@H]1O[C@H](F)C1=S>>FC1OC=C=NC1=S  293 ± 2